Computed reactions, easiest found (gas phase, no zero-point energy; closed-shell steps only; ±0.6 kcal/mol)

Start: CS[C@@H](C)O[C@H]1ON1C
→ C=N[C@H](O)O[C@H](C)SC: barrier 47.5 kcal/mol   energy change -43.7 kcal/mol